Computed reactant, transition state and product (electronic energies, gas phase; ±0.02 eV)

COC(=O)CPOC(F)(F)F → CO/C(O)=C/POC(F)(F)F ([1,3] hydrogen shift)

17
reactant, positions in Å
P -0.40 -0.07 -1.18
C -0.35 -0.41 0.63
O -1.31 -1.42 -1.64
C -2.58 -1.24 -2.03
F -3.13 -2.42 -2.24
F -3.29 -0.60 -1.09
F -2.67 -0.53 -3.15
C 0.54 0.58 1.33
O 0.27 1.20 2.32
O 1.72 0.68 0.68
C 2.65 1.60 1.28
H 0.82 -0.68 -1.50
H 0.01 -1.42 0.81
H -1.35 -0.31 1.03
H 3.52 1.60 0.63
H 2.91 1.27 2.28
H 2.21 2.59 1.33

17
transition state, 2.83 eV above the reactant
P -0.28 -0.34 -1.60
C 0.43 -0.84 -0.03
O -1.64 -1.37 -1.70
C -2.85 -0.82 -1.73
F -3.76 -1.79 -1.72
F -3.09 -0.03 -0.67
F -3.06 -0.08 -2.82
C 0.92 0.25 0.76
O -0.03 0.90 1.29
O 2.17 0.54 0.97
C 2.43 1.59 1.93
H 0.45 -1.19 -2.45
H 0.97 -1.78 0.01
H -0.61 -0.10 0.80
H 3.51 1.63 2.02
H 1.96 1.33 2.88
H 2.03 2.53 1.56

17
product, 0.80 eV relative to the reactant
P -0.34 -0.23 -1.93
C 0.90 -0.46 -0.71
O -1.41 -1.53 -1.68
C -2.63 -1.25 -1.21
F -3.25 -2.38 -0.89
F -2.60 -0.47 -0.12
F -3.39 -0.61 -2.11
C 0.99 0.44 0.30
O 0.21 1.52 0.47
O 1.91 0.31 1.24
C 1.92 1.26 2.32
H 0.28 -0.86 -3.02
H 1.59 -1.28 -0.69
H -0.43 1.55 -0.26
H 2.72 0.92 2.97
H 0.97 1.24 2.85
H 2.12 2.26 1.95

Changing bonds at start, saddle and product (Å; atoms numbered as listed): C2–H14 1.09, 1.52, 2.44; O9–H14 2.56, 1.25, 0.97


C#CC/C=C\C=[OH+] → C#CCC1C=C[OH+]1 (ring closure (ring of 4))

14
reactant, positions in Å
C 0.00 1.23 -0.41
C -1.29 0.82 -0.26
C -1.72 -0.51 -0.24
O -0.91 -1.50 -0.33
C 1.22 0.39 -0.61
C 1.63 -0.08 0.72
C 1.93 -0.40 1.84
H 0.17 2.30 -0.34
H -2.07 1.56 -0.12
H -2.78 -0.73 -0.13
H -1.35 -2.36 -0.28
H 2.01 0.99 -1.06
H 1.01 -0.46 -1.26
H 2.23 -0.70 2.81

14
transition state, 1.55 eV above the reactant
C -0.08 0.84 -0.89
C -1.22 1.03 -0.00
C -1.72 -0.19 0.12
O -1.03 -0.98 -0.80
C 1.27 0.45 -0.45
C 1.35 -0.31 0.79
C 1.42 -0.96 1.80
H -0.13 1.22 -1.91
H -1.61 1.98 0.32
H -2.54 -0.62 0.68
H -0.71 -1.82 -0.42
H 1.73 1.45 -0.33
H 1.82 -0.02 -1.27
H 1.51 -1.52 2.70

14
product, 1.07 eV relative to the reactant
C -0.19 0.59 -0.89
C -1.21 1.18 0.03
C -1.80 0.01 0.23
O -0.92 -0.77 -0.66
C 1.27 0.47 -0.46
C 1.37 -0.44 0.68
C 1.34 -1.28 1.55
H -0.31 0.81 -1.95
H -1.41 2.18 0.35
H -2.62 -0.49 0.71
H -0.31 -1.32 -0.11
H 1.62 1.47 -0.21
H 1.87 0.11 -1.29
H 1.38 -1.99 2.34

Changing bonds at start, saddle and product (Å; atoms numbered as listed): C1–O4 2.88, 2.05, 1.56